Calculated barriers (gas phase, no zero-point energy; relative to separate molecules)

C=C1ON2CC12.C=CC1=CNC1

| product | barrier (kcal/mol) | kind |
|---|---|---|
| C1=C2CN[C@@H]2C[C@]2(C1)ON1C[C@H]12 | 29 ± 1 | [4+2] cycloaddition |
| C1=C([C@H]2C[C@@]3(C2)ON2C[C@@H]23)CN1 | 38 ± 2 | [2+2] cycloaddition |
| C=C1ON2C[C@@]12[C@H]1NC/C1=C/C | 48 ± 1 | addition |

C=CC1=C(C)P(C)C(C)C1

| product | barrier (kcal/mol) | kind |
|---|---|---|
| C=C1/C(=C\C)CC(C)P1C | 38 ± 1 | [1,5] hydrogen shift |
| C.C=CC1=CC(C)P=C1C | 68 ± 1 | loss of methane |
| C/C=C1/C[C@@H](C)P2C[C@]12C | 80 ± 1 |  |

CB(NC(C)=O)C(F)C#N

| product | barrier (kcal/mol) | kind |
|---|---|---|
| CB(/N=C(\C)O)C(F)C#N | 48 ± 1 | [1,3] hydrogen shift |
| C=C(O)NB(C)C(F)C#N | 70 ± 1 | [1,3] hydrogen shift |
| C=C=O.CB(N)C(F)C#N | 84 ± 1 | loss of ketene |
| C.CB(N=C=O)C(F)C#N | 91 ± 1 | loss of methane |

NNC(=S)Cl.N[C@@]12C=C[C@@H]1S2

| product | barrier (kcal/mol) | kind |
|---|---|---|
| N/N=C(\Cl)S[C@@H]1C[C@@]2(N)S[C@@H]12 | 17 ± 1 | addition |
| N/N=C(\Cl)S[C@H]1C[C@@H]2S[C@]12N | 18 ± 1 | addition |
| NN=C=S.[Cl-].[NH3+][C@@]12C=C[C@@H]1S2 | 29 ± 1 | loss of chloride |